Lowest calculated barriers found (gas phase, electronic energies; products apart; closed-shell steps only)

Start: COC1=COC(C)C=C1N
* C/C=C\C(N)=C(/C=O)OC, Ea = 23.1 ± 0.7 kcal/mol, ΔE = 0.0 ± 0.7 kcal/mol
* COC1=C(N)C=C(C)OC1, Ea = 48.2 ± 0.7 kcal/mol, ΔE = -2.0 ± 0.7 kcal/mol
* COC1=C(N)C=COC1C, Ea = 66.0 ± 0.7 kcal/mol, ΔE = -0.6 ± 0.7 kcal/mol
* COC1=C(N)[C@@H]2C[C@@H]2OC1, Ea = 69.9 ± 2.1 kcal/mol, ΔE = 16.2 ± 0.7 kcal/mol
* COC1=C(N)C[C@@]2(C)O[C@@H]12, Ea = 77.2 ± 0.7 kcal/mol, ΔE = 6.9 ± 0.7 kcal/mol
Start: C1ON2CN=C1C2
* C=C1C[N+](=O)C[N-]1, Ea = 8.8 ± 0.6 kcal/mol, ΔE = -28.5 ± 2.1 kcal/mol
Start: CC(C)[C@@H](N)[C@H](C)NN
* CC(C)C=N.CC=N.N, Ea = 71.5 ± 0.7 kcal/mol, ΔE = 6.3 ± 0.6 kcal/mol
* CC(=N)C(N)C(C)C.N, Ea = 77.8 ± 0.7 kcal/mol, ΔE = -16.2 ± 0.6 kcal/mol